[R]CCBr (loss of hydrogen): computed barriers against R (gas phase, electronic energies; products apart; closed-shell steps only; lowest routes found; ±0.5 kcal/mol)

R = methyl: CCCBr → C/C=C\Br.[H][H]

R,barrier / kcal/mol,reaction energy / kcal/mol
chloromethyl,117,+40
chloro,114,+40
bromo,115,+41
ethyl,114,+37
methyl,114,+37